Loss of hydrogen fluoride, calculated barrier and reaction energy (gas phase, electronic energies; products apart; closed-shell steps only; from a machine-learned potential, ±0.03 eV)

barrier, reaction energy in eV
- O=C(F)[C@H]1[C@@H]2N[C@@H]21 → F.O=C=C1[C@H]2N[C@@H]12: 3.27, 1.93
- CNC(C)(N)CC(=O)F → CNC(C)(N)C=C=O.F: 2.77, 1.36
- CNC(=O)/C(=C/C(O)F)N=O → CNC(=O)/C(=C/C=O)N=O.F: 1.99, 0.58
- C[C@@H](CO)CN[C@@H](C)F → C/C=N\CC(C)CO.F: 1.84, 0.59
- CS(=O)CCF → C=CS(C)=O.F: 2.75, 0.57
- COC1(F)CCSC1 → COC1=CSCC1.F: 2.23, 0.78